Isomers, calculated energies in kcal/mol (electronic energies, gas phase; best shapes found; machine-learned potential, ±0.8 kcal/mol)

N=CC#C/C(F)=N\OS(=O)F  0.0
N=CC#CC(F)(N=O)OSF  37.4
N=CC(F)=C=C(N=O)OSF  38.5